Calculated relative energies of isomers, kcal/mol (electronic energies, gas phase; best shapes found; machine-learned potential)

C=C1CO[C@@]2(Cl)C[C@@H](F)N=C12  0.0
C=CC1=NC=CC1(Cl)OCF  14.5 ± 0.8
C=C=C1N=CCC1(Cl)OCF  27.1 ± 0.8
C#C[C-]1[NH+]=CCC1(Cl)OCF  54.3 ± 0.8

---

C[C@@H]1[C@@H]2[C@H]([SiH2]O)[C@H]12  0.0
OC[C@@H]1C[C@@H]2[SiH2][C@H]12  30.0 ± 0.5
OC[C@H]1[C@H]2[C@@H]([SiH3])[C@@H]12  44.0 ± 0.5

---

CC(C)(C)/C=C/C=C\C1CC1  0.0
CC(C)(C)C1=CC(C2CC2)C1  7.4 ± 0.5
CC(C)(C)[C@H]1[C@@H]2[C@H](C3CC3)[C@@H]21  27.4 ± 0.5

---

CBOC(O)CCF  0.0
BOC(C)(O)CCF  7.8 ± 0.6
C[BH2-]OC(=[OH+])CCF  22.2 ± 0.6
C[BH2-][OH+]/C(O)=C/CF  54.9 ± 0.6

---

C=Nc1cc(=O)s[nH]1  0.0
C/N=C1/C=C([O-])[S+]=N1  40.9 ± 2.1
CN1C2=NSC(=O)C21  56.9 ± 2.1
C[N-]C1=C=C(O)[S+]=N1  80.3 ± 2.1

---

COCN/C(C)=C(/C)C#N  0.0
COC/N=C(\C)C(C)=C=N  26.1 ± 0.7
COC/N=C(\C)C1(C)C=N1  47.1 ± 0.7

---

CC1=C(F)CCC1=O  0.0
CC(C(=O)F)=C1CC1  26.6 ± 0.6
CC(=C=O)C1(F)CC1  39.4 ± 0.6
C[C@@H]1C(=O)[C@H]2C[C@@]12F  39.7 ± 0.6
OC1=C(C2(F)CC2)C1  81.0 ± 0.6

---

CS[C@@H]1C[C@@H]1C=O  0.0
CSC1C/C1=C/O  19.4 ± 0.5
CS[C@H]1[C@H]2[C@@H](O)[C@@H]12  27.1 ± 0.5

---

CC1(C)C(N)=CC(=O)C1(C)N  0.0
CC1(C)C(=N)CC(=O)C1(C)N  7.5 ± 0.8
CC(C)C(C)(N)C(=O)CC#N  11.0 ± 0.8
CC(=N)C(C)(C)C(=N)CC=O  25.8 ± 0.8
C=C(C)C(C)(N)C(=O)CC=N  31.9 ± 0.8

---

CC(=O)O[C@H]1[C@@H]2[C@@H](C(N)=O)[C@H]12  0.0
CC(=O)O[C@H]1[C@@H]2[C@@H](C(=N)O)[C@H]12  12.1 ± 0.8
C=C(O)O[C@H]1[C@@H]2[C@@H](C(N)=O)[C@H]12  28.3 ± 0.8
CC(=O)O[C@@H]1[C@H]2/C(=C(/N)O)[C@@H]12  35.1 ± 0.8